Calculated reactions, lowest barriers found (gas phase, electronic energies; relative to separate molecules; from a machine-learned potential, ±0.3 kcal/mol)

reaction, barrier, reaction energy (kcal/mol)
C=CCO.C=CO -> CC(CO)CC=O | 27.5 | -35.4
C=CCO.C=CO -> O=CCCCCO | 29.1 | -32.8
C=CCO.C=CO -> CC(O)C/C=C/O | 39.2 | -28.9
C=CCO.C=CO -> C=COC(C)CO | 50.1 | -19.6
C=CO.OCCO -> CC(O)OCCO | 40.8 | -21.8
C=CO.OCCO -> OCCOCCO | 61.7 | -12.5